Calculated relative energies of isomers, kcal/mol (gas phase, no zero-point energy; best shapes found)

C/N=C/NC(=N)F  0.0
CN(C#N)C(N)F  5.4 ± 0.5
CN1C(=N)NC1F  10.8 ± 0.5
C[NH+]1C(=N)[N-]C1F  36.9 ± 0.5
C/[N+](=C\F)C(=N)[NH-]  37.9 ± 0.5
C/N=C([NH-])/[NH+]=C/F  43.1 ± 0.5

---

CC(C)[CH-]C#N  0.0
C[C-](C)CC#N  22.9 ± 0.4
[CH2-]C(C)CC#N  25.7 ± 0.4
CC(C)C#C[NH-]  28.8 ± 0.4

---

N#CCCC[O-]  0.0
N#C[CH-]CCO  0.9 ± 0.4
[NH-]C1=CCCO1  11.6 ± 0.5
N#CC[CH-]CO  21.9 ± 0.5
N#CCC[CH-]O  33.1 ± 0.4

---

C=C(C)C[SiH](C)Br  0.0
C=C(Br)C[SiH](C)C  28.8 ± 0.5
C[Si@@H]1C[C@@](C)(Br)C1  29.9 ± 0.5
C=[SiH]CC(C)(C)Br  57.1 ± 0.5

---

O=C1CC(=O)N(c2ccco2)C(=O)N1  0.0
O=C1CC(O)=NC(=O)N1c1ccco1  13.6 ± 1.0
O=C1CC(=O)N(c2ccco2)C(O)=N1  17.9 ± 1.0
CC(=O)N(C(=O)N=C=O)c1ccco1  18.0 ± 1.0
O=C=NC(=O)CC(=O)/N=C1\CC=CO1  27.9 ± 1.0

---

C=CC([O-])(C=C)C(C)C  0.0
[CH-]=CC(O)(C=C)C(C)C  19.0 ± 0.4
C=[C-]C(O)(C=C)C(C)C  21.0 ± 0.4
C=CC(O)(C=C)[C-](C)C  29.5 ± 0.4